Calculated barriers (gas phase, no zero-point energy; relative to separate molecules; from a machine-learned potential, ±0.7 kcal/mol)

Reactions of C=C(N)C(=O)SCC(C)N

| product | barrier (kcal/mol) |
|---|---|
| CC1CSC([O-])=C(N)C[NH2+]1 | 38.1 |
| C[C@H](N)CS[C@]1(O)CC1=N | 62.2 |
| CC(=N)C(=O)SCC(C)N | 68.3 |
| C=CCSC(=O)C(=C)N.N | 75.3 |
| CC(N)CS/C(O)=C1\CN1 | 78.1 |

* * *

Reactions of C=CP(C)N.ONC/N=C/F

| product | barrier (kcal/mol) |
|---|---|
| C[C@H]([C@@H](F)/N=C\NO)P(C)N | 37.8 |
| CC(N(O)C/N=C/F)P(C)N | 53.2 |
| CP(N)CCONC/N=C/F | 56.6 |

* * *

Reactions of CCNOC(C)(Cl)O[SiH3]

| product | barrier (kcal/mol) |
|---|---|
| CC(=O)Cl.CCNO[SiH3] | 33.1 |
| CCN1OC(C)(Cl)O[SiH2]1.[H][H] | 48.7 |
| CC(O)(Cl)O[SiH3].CC=N | 58.1 |
| C[C@H](N)O[C@](C)(Cl)O[SiH3] | 71.4 |